Easiest reactions found, calculated (electronic energies, gas phase; relative to separate molecules; from a machine-learned potential, ±0.6 kcal/mol)

reaction, barrier, reaction energy (kcal/mol)
CC(C)(C)CC=O.NO >> CC(C)(C)CC(O)NO  29  -16
CC(C)(C)CC=O.NO >> CC(C)(C)CC(O)ON  34  -15